Lowest calculated barriers found (gas phase, no zero-point energy; products apart; closed-shell steps only)

**CO[C@](C)(SC)[C@@H]1C[SiH2][C@@H]1S**

| product | reaction energy (eV) | barrier (eV) | kind |
|---|---|---|---|
| C=C(SC)[C@@H]1C[SiH2][C@@H]1S.CO | +0.68 ± 0.03 | 2.74 ± 0.03 | loss of methanol |
| CO[C@](C)(SC)[C@@H](C=S)C[SiH3] | +0.19 ± 0.03 | 2.93 ± 0.03 |  |
| C=O.C[SiH2]C(S)/C=C(\C)SC | +0.24 ± 0.03 | 3.66 ± 0.09 | loss of formaldehyde |
| CO[C@](C)(SC)[C@H](C)C(=[SiH2])S | +1.07 ± 0.03 | 4.05 ± 0.04 |  |